[R]c1ccc[nH]1 with formic acid (addition): calculated barriers against R (gas phase, no zero-point energy; relative to separate molecules; lowest routes found; machine-learned potential, ±0.8 kcal/mol)

R = cyanomethyl: N#CCc1ccc[nH]1.O=CO → N#CCC1(OC=O)CC=CN1

| R | barrier (kcal/mol) | reaction energy (kcal/mol) |
|---|---|---|
| methoxycarbonyl | 38 | +13 |
| methoxy | 18 | +1 |
| cyclopropyl | 25 | +6 |
| hydroxymethyl | 31 | +5 |
| methoxymethyl | 27 | +5 |
| 2-hydroxyethyl | 30 | +8 |
| benzyl | 25 | +5 |
| 2-oxopropyl | 32 | +6 |
| cyanomethyl | 29 | +4 |
| H | 32 | +4 |